Computed reactions, easiest found (electronic energies, gas phase; reactants and products apart; machine-learned potential, ±0.7 kcal/mol)

B[C@H]1C[C@@H]1N.N=CC(O)=S
1. N=C[C@@H](O)SB[C@H]1C[C@@H]1N; barrier 5.8 kcal/mol, energy change -33.4 kcal/mol  (addition)
2. B[C@H]1C[C@@H]1NC(=S)C=N.O; barrier 42.5 kcal/mol, energy change -9.1 kcal/mol
3. B[C@H]1C[C@@H]1NS/C(O)=C/N; barrier 61.8 kcal/mol, energy change -0.4 kcal/mol  (addition)